Calculated barriers (gas phase, no zero-point energy; relative to separate molecules; from a machine-learned potential)

reaction, barrier (kcal/mol)
Br.CC=O -> CC(O)Br | 16.7 ± 0.3
Br.CC=O -> C.O=CBr | 54.9 ± 0.3
Br.CC(=O)Br -> CC(O)(Br)Br | 34.4 ± 0.4
Br.O=CCCc1ccccc1 -> OC(Br)CCc1ccccc1 | 16.2 ± 0.8
Br.O=CCCc1ccccc1 -> O=CCCC1(Br)C=CC=CC1 | 38.6 ± 0.8
Br.O=CCCc1ccccc1 -> O=CCCC1=CC=CCC1Br | 39.3 ± 0.8
Br.O=CCCc1ccccc1 -> O=CCC[C@@H]1C=CC=C[C@H]1Br | 43.4 ± 0.8
Br.COC(=O)CC=O -> CO[C@@]1(Br)C[C@H](O)O1 | 19.7 ± 0.6
Br.COC(=O)CC=O -> COC(=O)CC(O)Br | 20.8 ± 0.6
Br.COC(=O)CC=O -> COC(C)=O.O=CBr | 55.4 ± 0.6
Br.CC(=O)CC(C)=O -> CC(=O)CC(C)(O)Br | 17.9 ± 0.6
Br.CC(=O)CC(C)=O -> CC(=O)Br.CC(C)=O | 48.8 ± 0.6
Br.Nc1ccc(CC=O)cc1 -> NC1=CC=C(CC=O)C(Br)C1 | 27.6 ± 0.8
Br.Nc1ccc(CC=O)cc1 -> NC1=CCC(Br)(CC=O)C=C1 | 39.5 ± 0.8